Computed reactions, easiest found (electronic energies, gas phase; relative to separate molecules; products apart, ions in contact; closed-shell steps only; from a machine-learned potential)

C#CCC1(Cl)CS1

| product | barrier (kcal/mol) | reaction energy (kcal/mol) | kind |
|---|---|---|---|
| C#CCC(=S)CCl | 50.8 ± 0.5 | -0.9 ± 0.5 |  |
| C#C/C=C1\CS1.Cl | 55.9 ± 0.5 | 20.4 ± 0.5 | loss of hydrogen chloride |
| C#C/C=C(\Cl)CS | 56.2 ± 0.5 | -1.8 ± 0.5 |  |
| C#C/C=C(/Cl)CS | 58.0 ± 0.5 | -2.3 ± 0.5 |  |
| C#CCC(=C)SCl | 63.9 ± 2.1 | 3.3 ± 0.5 |  |


CC(=O)C1CSCS1

| product | barrier (kcal/mol) | reaction energy (kcal/mol) | kind |
|---|---|---|---|
| C/C(O)=C/CSC=S | 47.1 ± 0.6 | 18.4 ± 0.6 |  |
| C/C(O)=C1\CSCS1 | 63.6 ± 0.6 | 7.4 ± 0.6 | [1,3] hydrogen shift |
| C=C(SCS)C(C)=O | 65.2 ± 0.6 | 17.2 ± 0.6 |  |
| C/C(O)=C1/CSCS1 | 69.6 ± 0.6 | 9.6 ± 0.6 | [1,3] hydrogen shift |
| C=[S+]CC([S-])C(C)=O | 70.0 ± 2.1 | 63.0 ± 2.1 | ring opening |
| C=C(O)C1CSCS1 | 71.6 ± 0.6 | 10.1 ± 0.6 | [1,3] hydrogen shift |
| C1=CSCS1.CC=O | 74.1 ± 0.6 | 27.9 ± 0.6 | loss of acetaldehyde |
| CSC(C=S)C(C)=O | 80.5 ± 2.1 | 17.0 ± 0.6 |  |


CC[C@@](C)(N=C=O)[C@H](C)N

| product | barrier (kcal/mol) | reaction energy (kcal/mol) | kind |
|---|---|---|---|
| C/C=C(\C)C(C)N.N#CO | 58.2 ± 0.7 | 43.4 ± 0.7 |  |
| C/C(=N\C=O)C(C)N.C=C | 70.4 ± 0.7 | 41.9 ± 0.7 | loss of ethylene |
| CC/C(C)=N/C=O.CC=N | 70.5 ± 0.7 | 32.6 ± 0.7 |  |
| CC/C(C)=N\C=O.CC=N | 71.7 ± 0.7 | 33.6 ± 0.7 |  |
| C=CN.CC/C(C)=N/C=O | 73.2 ± 0.7 | 35.6 ± 0.7 |  |
| C=CC(C)(CC)N=C=O.N | 73.3 ± 0.7 | 16.9 ± 0.7 | loss of ammonia |
| C[C@H](N)[C@@]1(C)CCC(=O)N1 | 86.4 ± 0.7 | -12.5 ± 0.7 |  |
| CC/C(C)=N\C(=O)C(C)N | 89.9 ± 0.7 | 8.1 ± 0.7 | [1,3] shift of a group |
| CC=N.CCC(C)N=C=O | 102.0 ± 0.7 | 19.3 ± 0.7 |  |


CC(=O)C1CO1.COC1CSO1

| product | barrier (kcal/mol) | reaction energy (kcal/mol) | kind |
|---|---|---|---|
| CO[C@@H]1CSOC[C@H](C(C)=O)O1 | 50.5 ± 0.9 | -44.5 ± 0.8 |  |


O=C1[C@@H]2CC[C@@H]2[C@@]1(O)[SiH3]

| product | barrier (kcal/mol) | reaction energy (kcal/mol) | kind |
|---|---|---|---|
| C1=CCC1.O=C=C(O)[SiH3] | 48.8 ± 0.7 | 39.2 ± 0.6 | retro-[2+2] cycloaddition |
| O=C([SiH3])C(=O)C1CCC1 | 79.7 ± 0.6 | -8.3 ± 0.6 |  |


C=NC1(F)OC(OC)=C=CS1

| product | barrier (kcal/mol) | reaction energy (kcal/mol) | kind |
|---|---|---|---|
| C#CC(=O)OC.C=NC(F)=S | 16.1 ± 0.8 | -8.3 ± 0.8 | retro-[4+2] cycloaddition |
| C=NC(=O)F.COC#CC=S | 29.5 ± 0.8 | 4.9 ± 0.8 | retro-[4+2] cycloaddition |
| COC1=C(C=S)CN=C(F)O1 | 34.2 ± 0.8 | -50.0 ± 0.8 | [3,3] sigmatropic shift |


CC(=O)NCCl.CC1SNC1=N

| product | barrier (kcal/mol) | reaction energy (kcal/mol) | kind |
|---|---|---|---|
| C=NC(C)=O.CC1SNC1=[NH2+].[Cl-] | 20.2 ± 0.8 | 3.2 ± 0.8 | loss of chloride |


C=C(C)SC(C)=C=N

| product | barrier (kcal/mol) | reaction energy (kcal/mol) | kind |
|---|---|---|---|
| CC1=[S+][C-](C)C(=N)C1 | 29.2 ± 0.6 | 0.4 ± 0.6 | ring closure (ring of 5) |
| C#CC.CC(=S)C=N | 64.6 ± 0.6 | 25.9 ± 0.6 |  |
| C=C(C)SC1(C)C=N1 | 66.0 ± 0.6 | 17.4 ± 0.6 |  |
| C=C(C)SC(C)C#N | 66.1 ± 0.6 | -21.4 ± 0.6 |  |


C=C(C)CNC(C)(C)O

| product | barrier (kcal/mol) | reaction energy (kcal/mol) | kind |
|---|---|---|---|
| C=C(C)CN.CC(C)=O | 39.8 ± 0.6 | 9.3 ± 0.6 | loss of acetone |
| C=C(C)CN=C(C)C.O | 50.0 ± 0.6 | 11.0 ± 0.6 | loss of water |
| C=C(C)CNC(=C)C.O | 51.5 ± 0.6 | 13.5 ± 0.6 | loss of water |
| CC1CNC(C)(C)OC1 | 73.3 ± 0.6 | -8.0 ± 0.6 |  |
| C.C=C(C)CNC(C)=O | 76.4 ± 0.6 | -7.5 ± 0.6 | loss of methane |
| CC(C)(O)N1CC1(C)C | 77.2 ± 0.6 | 9.1 ± 0.6 |  |
| C.C=C(C)C/N=C(\C)O | 96.2 ± 0.6 | 6.7 ± 0.6 | loss of methane |


CC1=C(C)C2(C=CC2)O1

| product | barrier (kcal/mol) | reaction energy (kcal/mol) | kind |
|---|---|---|---|
| CC(=O)/C(C)=C1\C=CC1 | 24.8 ± 0.4 | -26.2 ± 0.5 | ring opening |
| C=C=C(C)OC1=CCC1 | 59.5 ± 0.4 | 12.5 ± 0.4 |  |


CC[C@@](C)(NC)[C@@H](C)CS

| product | barrier (kcal/mol) | reaction energy (kcal/mol) | kind |
|---|---|---|---|
| C.CC/C(NC)=C(/C)CS | 98.6 ± 0.7 | 15.7 ± 0.7 | loss of methane |
| C=C(NC)C(C)CS.CC | 99.5 ± 0.8 | 15.0 ± 0.7 | loss of ethane |
| C.CC/C(=N\C)C(C)CS | 104.9 ± 0.7 | 11.0 ± 0.7 | loss of methane |


C1SCC(C2CC2)S1

| product | barrier (kcal/mol) | reaction energy (kcal/mol) | kind |
|---|---|---|---|
| SCS/C=C\C1CC1 | 69.5 ± 0.6 | 19.4 ± 0.6 |  |
| C1SC[C@@H]2CC[C@H]2S1 | 69.8 ± 2.1 | -0.6 ± 0.6 |  |
| C=CCC1CSCS1 | 70.6 ± 2.1 | -5.8 ± 0.6 |  |
| SCS/C=C/C1CC1 | 72.4 ± 0.6 | 19.6 ± 0.6 |  |
| C=C(SCS)C1CC1 | 75.5 ± 0.6 | 18.3 ± 0.6 |  |
| CC/C=C1/CSCS1 | 78.9 ± 2.1 | -9.6 ± 0.6 |  |